Computed reactions, easiest found (gas phase, electronic energies; products apart; ±1.6 kJ/mol)

# C#CC(N)(CC)OP
- C=C(P[O-])C(=[NH2+])CC: reaction energy -40 kJ/mol, barrier 115 kJ/mol
- C#CC(=N)CC.OP: reaction energy 52 kJ/mol, barrier 178 kJ/mol
- C=C.C=C=C(N)OP: reaction energy 122 kJ/mol, barrier 259 kJ/mol  (loss of ethylene)

# C[C@@H]([C@@H](C)O)[C@@H](C)C=O
- C[C@@H]1[C@@H](C)[C@@H](O)O[C@@H]1C: reaction energy -40 kJ/mol, barrier 139 kJ/mol
- C=C[C@H](C)[C@@H](C)C=O.O: reaction energy 64 kJ/mol, barrier 295 kJ/mol  (loss of water)
- C/C=C(/C)C(C)C=O.O: reaction energy 51 kJ/mol, barrier 303 kJ/mol  (loss of water)
- C[C@@H]1[C@@H](C)[C@H](O)C[C@H]1O: reaction energy -27 kJ/mol, barrier 321 kJ/mol
- CC[C@@H](C)[C@@H](C)OC=O: reaction energy -53 kJ/mol, barrier 352 kJ/mol
- CC=O.CCC(C)C=O: reaction energy 56 kJ/mol, barrier 387 kJ/mol  (loss of acetaldehyde)